Addition: 6 computed examples (gas phase, electronic energies; relative to separate molecules; closed-shell steps only; ±3 kJ/mol)

barrier in kJ/mol
C=CN(C)C.O=C(O)CCO>>CC(OC(=O)CCO)N(C)C  54
NCC(=O)O.c1cc[nH]c1>>NCC(=O)OC1C=CNC1  153
Br.O=C(O)Cc1ccccc1>>O=C(O)CC1=CC(Br)C=CC1  155
C#[N+][O-].CC(=O)CC(=O)O>>CC(=O)CC(=O)O/C=N\O  47
O=C(O)Cc1ccccc1.O=CO>>O=COC(O)(O)Cc1ccccc1  167
CC(C)=C(C)O.N#CN1COO1>>CC(C)=C(C)OC(=N)N1COO1  191